Ring opening: 14 computed examples (gas phase, electronic energies; closed-shell steps only)

(reaction energy, barrier; kJ/mol)
CCCN(O)C1=C(C)N1 | CCCN(O)[C]C(C)=N | -147 ± 3 | 39 ± 3
CCC(C)N1O/C1=C/N | CCC(C)/N=C(\[O-])C=[NH2+] | -217 ± 3 | 46 ± 9
CCC1SC(NC)=NN1C | CC/C=[N+](C)\N=C(/[S-])NC | 53 ± 3 | 64 ± 3
C=C1SC(N)=C2C(=S)NC12N | C=C1SC(=[NH2+])C(C(=N)[S-])=C1N | -131 ± 3 | 70 ± 3
FC1=NSC(N=C=S)O1 | [O-]/C(F)=N\[S+]=C/N=C=S | 30 ± 3 | 113 ± 3
CN(S)N(C)C1NO1 | CN(S)N(C)/C=[NH+]/[O-] | -12 ± 2 | 130 ± 2
CCC(=S)C1=C(C)CN1 | C=C(C)C(=N)C(=S)CC | -53 ± 3 | 132 ± 3
CN1CC=NC(Cl)=C1Br | C=C/N=C(Cl)\C(Br)=N\C | 27 ± 3 | 141 ± 3
CC(C)C(=O)C1(SN)C=CC1 | C=C/C=C(\SN)C(=O)C(C)C | -48 ± 3 | 152 ± 3
CC(=S)OC1=C(N)CC1 | C=C(N)C(=C)OC(C)=S | -38 ± 3 | 159 ± 3
CC1(C#N)NS1 | C[C-](C#N)[S+]=N | 26 ± 2 | 170 ± 2
OC(=S)N1C=CC1 | C=C/C=N\C(O)=S | -41 ± 2 | 174 ± 2
NSC1=CP1Cl | NS[C]/C=P\Cl | 103 ± 2 | 212 ± 9
C[C@@H]1[C@H](O)N=C(Cl)N1O | C/C=[N+](/O)[C-](Cl)/N=C\O | 175 ± 3 | 289 ± 3